Lowest calculated barriers found (electronic energies, gas phase; relative to separate molecules; products apart, ions in contact; closed-shell steps only; ±0.6 kcal/mol)

Reactions of CCC#CPO.OCCC(F)Br

| product | reaction energy (kcal/mol) | barrier (kcal/mol) |
|---|---|---|
| CC/C(=C\PO)OCCC(F)Br | -29.5 | 49.4 |


Reactions of CN/C(=N/F)C(C)=O

| product | reaction energy (kcal/mol) | barrier (kcal/mol) |
|---|---|---|
| CC(=O)F.CNC#N | -38.9 | 39.6 |
| C/N=C(/NF)C(C)=O | 12.3 | 51.5 |
| C/N=C1\N(F)C1(C)O | 42.5 | 54.6 |
| C=C(O)/C(=N\F)NC | 9.9 | 71.2 |
| CC(=O)C(=N)N(C)F | 5.4 | 77.5 |
| C=C=O.CN/C=N/F | 28.1 | 86.7 |


Reactions of C/C(F)=C(\CBr)C(C)O

| product | reaction energy (kcal/mol) | barrier (kcal/mol) |
|---|---|---|
| Br.C=C(F)C(=C)C(C)O | 21.9 | 39.1 |
| C=C=C(CBr)C(C)O.F | 26.4 | 68.3 |
| C=C/C(CBr)=C(/C)F.O | 11.0 | 68.5 |
| C[C@@H](F)[C@@]1(CBr)O[C@@H]1C | 11.0 | 82.3 |
| C/C(F)=C\CBr.CC=O | 14.5 | 89.3 |


Reactions of COCC(=O)OC(C)=O.[CH2-][S+](C)C

| product | reaction energy (kcal/mol) | barrier (kcal/mol) |
|---|---|---|
| CC(=O)OC(=O)C[O-].CC[S+](C)C | -22.7 | 69.7 |


Reactions of CN(CF)C(C)(O)Cl

| product | reaction energy (kcal/mol) | barrier (kcal/mol) |
|---|---|---|
| CC(=O)N(C)CF.Cl | -5.1 | 9.5 |
| CC(=O)Cl.CNCF | 5.3 | 39.9 |
| C=C(Cl)N(C)CF.O | 19.4 | 65.6 |


Reactions of CC12CC1=C2Br.C[C@@H]1[C@@H](O)N1N

| product | reaction energy (kcal/mol) | barrier (kcal/mol) |
|---|---|---|
| CC1=C(Br)[C@H](O[C@@H]2[C@@H](C)N2N)C1 | -64.2 | 9.5 |